Calculated reactions, lowest barriers found (electronic energies, gas phase; relative to separate molecules; products apart, ions in contact; closed-shell steps only)

Reactant: C=CC(=S)CN.CN1SN1C
Product: CN1SN1CC/C=C(\S)CN
Reaction energy: -0.91 ± 0.03 eV
Barrier: 2.00 ± 0.03 eV

Reactant: C=CC(=S)CN.CN1SN1C
Product: C/C=C(\[S-])CN.C=N[N+](C)=S
Reaction energy: -0.13 ± 0.09 eV
Barrier: 2.03 ± 0.09 eV

Reactant: C[SiH2]C(S)CF
Product: C=CS.C[SiH2]F
Reaction energy: -0.92 ± 0.02 eV
Barrier: 1.52 ± 0.02 eV

Reactant: C[SiH2]C(S)CF
Product: C[Si@H](F)[C@@H]1CS1.[H][H]
Reaction energy: -0.98 ± 0.02 eV
Barrier: 2.28 ± 0.02 eV

Reactant: C[SiH2]C(S)CF
Product: C[Si@H]1S[C@H]1CF.[H][H]
Reaction energy: 0.62 ± 0.02 eV
Barrier: 2.48 ± 0.02 eV

Reactant: C[SiH2]C(S)CF
Product: C=C(S)[SiH2]C.F
Reaction energy: 0.42 ± 0.02 eV
Barrier: 2.59 ± 0.02 eV

Reactant: C[SiH2]C(S)CF
Product: CC(CF)[SiH2]S
Reaction energy: -0.68 ± 0.02 eV
Barrier: 3.10 ± 0.02 eV

Reactant: C[SiH2]C(S)CF
Product: C[SiH2]/C=C/F.S
Reaction energy: 0.77 ± 0.02 eV
Barrier: 3.29 ± 0.09 eV

Reactant: C[SiH2]C(S)CF
Product: CF.C[SiH2]C=S
Reaction energy: 1.19 ± 0.02 eV
Barrier: 3.65 ± 0.02 eV

Reactant: C=CC(=C)C=C(N)N
Product: C=C/C(C)=C/C(=N)N
Reaction energy: -0.33 ± 0.02 eV
Barrier: 1.18 ± 0.02 eV

Reactant: C=CC(=C)C=C(N)N
Product: C=CC(=C)/C=C(/[NH-])[NH3+]
Reaction energy: 1.78 ± 0.02 eV
Barrier: 2.39 ± 0.03 eV

Reactant: COCOC(C)(C)N
Product: CC(C)=N.COCO
Reaction energy: 0.52 ± 0.02 eV
Barrier: 2.24 ± 0.02 eV

Reactant: COCOC(C)(C)N
Product: C=C(C)OCOC.N
Reaction energy: 0.77 ± 0.02 eV
Barrier: 3.18 ± 0.03 eV

Reactant: COCOC(C)(C)N
Product: C.C=C(N)OCOC
Reaction energy: 0.84 ± 0.02 eV
Barrier: 4.06 ± 0.02 eV

Reactant: COCOC(C)(C)N
Product: C.COCOC(C)=N
Reaction energy: 0.30 ± 0.02 eV
Barrier: 4.19 ± 0.03 eV

Reactant: C1S[C@H]2P[C@@H]12.NC(=O)CO
Product: NP1[C@H]2CS[C@H]21.O=CCO
Reaction energy: 0.36 ± 0.03 eV
Barrier: 2.71 ± 0.03 eV

Reactant: C1S[C@H]2P[C@@H]12.NC(=O)CO
Product: N[C]O.OCP1[C@H]2CS[C@H]21
Reaction energy: 1.84 ± 0.03 eV
Barrier: 4.68 ± 0.09 eV

Reactant: C/C(=C\Br)O[C@H](CN)[C@@H](C)N
Product: C/C(O)=C\Br.CC(N)/C=C/N
Reaction energy: 0.53 ± 0.03 eV
Barrier: 2.90 ± 0.03 eV

Reactant: C/C(=C\Br)O[C@H](CN)[C@@H](C)N
Product: C=CC(CN)O/C(C)=C/Br.N
Reaction energy: 0.82 ± 0.03 eV
Barrier: 3.09 ± 0.03 eV

Reactant: C/C(=C\Br)O[C@H](CN)[C@@H](C)N
Product: C/C(=C\Br)O[C-](CN)C(C)[NH3+]
Reaction energy: 2.84 ± 0.03 eV
Barrier: 3.15 ± 0.03 eV

Reactant: C/C(=C\Br)O[C@H](CN)[C@@H](C)N
Product: C/C(=C\Br)O[C-](C[NH3+])C(C)N
Reaction energy: 2.77 ± 0.03 eV
Barrier: 3.17 ± 0.03 eV

Reactant: C/C(=C\Br)O[C@H](CN)[C@@H](C)N
Product: C.C/C(=C\Br)OC(C=N)CN
Reaction energy: 0.82 ± 0.03 eV
Barrier: 4.10 ± 0.09 eV

Reactant: C/C(=C\Br)O[C@H](CN)[C@@H](C)N
Product: C/C(=C\Br)OCC(C)N.C=N
Reaction energy: 0.97 ± 0.03 eV
Barrier: 4.91 ± 0.03 eV